Computed activation energies (gas phase, electronic energies; closed-shell steps only)

reactant: CC/N=[C:2](/C#C[CH3:1])[Cl:3]
product: CCN=[C:2]=C=C=[CH2:1].[ClH:3]
bonds: broken C1-H4, C2-Cl3; formed Cl3-H4
barrier: 1.91 ± 0.03 eV

reactant: CC/[N:2]=C(\Cl)C#C[CH3:1]
product: CC[NH:2]C(Cl)=C=C=[CH2:1]
bonds: broken C1-H3; formed N2-H3
barrier: 2.56 ± 0.02 eV

reactant: C[C:1]#C/C(Cl)=[N:2]/C[CH3:3]
product: C[CH:1]=C=C(Cl)[N:2]1C[CH2:3]1
bonds: broken C3-H4; formed C1-H4, N2-C3
barrier: 3.83 ± 0.02 eV


reactant: CC1=CO[CH2:3][CH:2]1[PH:1]C
product: C[PH2:1].Cc1co[cH:3][cH:2]1
bonds: broken P1-C2, C3-H4; formed P1-H4
barrier: 2.39 ± 0.02 eV

reactant: CC1=C[O:4][CH2:3][CH:2]1[PH:1]C
product: C/C(C=[O:4])=[CH:2]/[CH2:3][PH:1]C
bonds: broken P1-C2, C3-O4; formed P1-C3
barrier: 2.51 ± 0.03 eV

reactant: CPC1[CH2:1][O:2]C=[C:3]1C
product: CP[C@H]1[CH2:1][C@@:3]1(C)C=[O:2]
bonds: broken C1-O2; formed C1-C3
barrier: 2.52 ± 0.09 eV

reactant: CP[CH:1]1C(C)=C[O:3][CH2:2]1
product: CP/[C:1](=C(\C)C=[O:3])[CH3:2]
bonds: broken C1-H4, C2-O3; formed C2-H4
barrier: 3.00 ± 0.02 eV

reactant: CP[CH:1]1C[O:2]C=C1C
product: CP[C:1]1=C(C)[CH-][OH+:2]C1
bonds: broken C1-H3; formed O2-H3
barrier: 3.55 ± 0.02 eV


reactant: C=C[C@:1]1([C@@H:2](O)[CH2:3]Br)C=[N:4]CN1
product: C=C[C:1]1=C[NH:4]CN1.O/[CH:2]=[CH:3]/Br
bonds: broken C1-C2, C3-H5; formed N4-H5
barrier: 2.67 ± 0.04 eV

reactant: O[C@@H](CBr)[C@@:2]1(C=[CH2:1])C=N[CH2:3][NH:4]1
product: OC(CBr)[C:2](/C=N\[CH:3]=[NH:4])=C/[CH3:1]
bonds: broken C2-N4, C3-H5; formed C1-H5
barrier: 3.19 ± 0.04 eV

reactant: O[C@@H](CBr)[C@@]1([CH:2]=[CH2:1])C=NC[NH:3]1
product: O[C@@H](CBr)[C@@]12C=NC[N:3]1[C@H:2]2[CH3:1]
bonds: broken N3-H4; formed C1-H4, C2-N3
barrier: 3.25 ± 0.09 eV

reactant: C=C[C@]1([C@@H:1]([OH:2])[CH2:3]Br)C=NCN1
product: Br[CH3:3].C=CC1([CH:1]=[O:2])C=NCN1
bonds: broken C1-C3, O2-H4; formed C3-H4
barrier: 4.05 ± 0.03 eV

reactant: C=C[C@]1([C@@H](O)CBr)C=[N:1][CH2:2][NH:3]1
product: C=C[C@@](C=[NH:1])([C@@H](O)CBr)[N:3]=[CH2:2]
bonds: broken N1-C2, N3-H4; formed N1-H4
barrier: 4.10 ± 0.03 eV


reactant: CCC/C(=[CH:1]\BO)[CH2:2][CH2:3][OH:4]
product: CCCC([CH2:1]BO)=[CH2:2].[CH2:3]=[O:4]
bonds: broken C2-C3, O4-H5; formed C1-H5
barrier: 1.96 ± 0.03 eV

reactant: CCC/[C:1](CC[OH:3])=[CH:2]\BO
product: CCC[C:1]1([CH2:2]BO)CC[O:3]1
bonds: broken O3-H4; formed C1-O3, C2-H4
barrier: 2.68 ± 0.03 eV

reactant: OB/[CH:4]=C(/CCO)[CH2:3][CH2:2][CH3:1]
product: OB[CH2:4]C(CCO)=[CH2:3].[CH2:1]=[CH2:2]
bonds: broken C1-H5, C2-C3; formed C4-H5
barrier: 2.71 ± 0.03 eV

reactant: CCC/C(=C\BO)[CH2:1][CH2:2][OH:3]
product: CCC/C(=C\BO)[CH:1]=[CH2:2].[OH2:3]
bonds: broken C1-H4, C2-O3; formed O3-H4
barrier: 2.93 ± 0.03 eV

reactant: CCC/[C:1](CC[OH:3])=[CH:2]\BO
product: CCC[C@H:1]1CC[O:3][C@@H:2]1BO
bonds: broken O3-H4; formed C1-H4, C2-O3
barrier: 3.48 ± 0.03 eV

reactant: OB/[CH:3]=[C:2](/CCO)CC[CH3:1]
product: OB[CH2:3][C:2]1(CCO)CC[CH2:1]1
bonds: broken C1-H4; formed C1-C2, C3-H4
barrier: 4.01 ± 0.03 eV


reactant: CCC1=C(N)[CH2:1][CH:2]=C1
product: CCC1=C[CH2:2][CH:1]=C1N
bonds: broken C1-H3; formed C2-H3
barrier: 1.41 ± 0.02 eV

reactant: CCC1=[C:1](N)[CH2:2]C=C1
product: CCC1=CC=[CH:2][CH:1]1N
bonds: broken C2-H3; formed C1-H3
barrier: 1.45 ± 0.02 eV

reactant: C1=CC([CH2:2][CH3:1])=C([NH2:3])C1
product: C1=CC(=[CH2:2])C(=[NH:3])C1.[CH4:1]
bonds: broken C1-C2, N3-H4; formed C1-H4
barrier: 3.09 ± 0.02 eV

reactant: CC[C:1]1=C([NH2:2])CC=C1
product: CC[CH:1]1C=CCC1=[NH:2]
bonds: broken N2-H3; formed C1-H3
barrier: 3.28 ± 0.02 eV

reactant: CCC1=C([NH2:1])C[CH:2]=C1
product: CCC1=C[CH2:2]CC1=[NH:1]
bonds: broken N1-H3; formed C2-H3
barrier: 3.56 ± 0.03 eV


reactant: C/C=N/C(C)=[C:1](\[NH2:2])[Br:3]
product: C/C=N/C(C)=[C:1]=[NH:2].[BrH:3]
bonds: broken C1-Br3, N2-H4; formed Br3-H4
barrier: 1.76 ± 0.03 eV


reactant: Cl[CH2:3][N:2](C1=NCNN1)[F:1]
product: Cl/[CH:3]=[N:2]/C1=NCNN1.[FH:1]
bonds: broken F1-N2, C3-H4; formed F1-H4
barrier: 2.18 ± 0.03 eV

reactant: FN(CCl)C1=NC[NH:1][NH:2]1
product: FN(CCl)C1=NC[NH2+:1][N-:2]1
bonds: broken N2-H3; formed N1-H3
barrier: 2.41 ± 0.03 eV

reactant: C1N=C([N:2]([F:1])[CH2:3][Cl:4])NN1
product: C1N=C([N:2]([CH2:3][F:1])[Cl:4])NN1
bonds: broken F1-N2, C3-Cl4; formed F1-C3, N2-Cl4
barrier: 2.60 ± 0.03 eV

reactant: ClC[N:2](C1=[N:3]C[NH:4]N1)[F:1]
product: ClC/[N:2]=C1\[NH+]=[N:4]C[NH:3]1.[F-:1]
bonds: broken F1-N2, N4-H5; formed N3-H5
barrier: 2.64 ± 0.03 eV

reactant: FN(CCl)C1=[N:1]C[NH:2]N1
product: FN(CCl)C1=[NH+][N-:2]C[NH:1]1
bonds: broken N2-H3; formed N1-H3
barrier: 2.78 ± 0.03 eV


reactant: CC[C@]1(CN)[C@H:1]([SH:2])[C@@H:3]1C=[NH:4]
product: CCC(CN)([CH:1]=[S:2])/[CH:3]=C/[NH2:4]
bonds: broken C1-C3, S2-H5; formed N4-H5
barrier: 1.54 ± 0.03 eV

reactant: CC[C@]1(CN)[C@H:1](S)[C@@H:2]1[CH:3]=N
product: CCC(CN)([CH2:1]S)[CH:2]=[C:3]=N
bonds: broken C1-C2, C3-H4; formed C1-H4
barrier: 2.69 ± 0.09 eV

reactant: C[CH2:1][C@:2]1(CN)[C@H](S)[C@@H:3]1C=[NH:4]
product: C/[CH:1]=[C:2](\CN)C(S)/[CH:3]=C/[NH2:4]
bonds: broken C1-H5, C2-C3; formed N4-H5
barrier: 2.78 ± 0.03 eV

reactant: CC[C@@:1]1([CH2:2][NH2:3])[C@@H](C=N)[C@H]1S
product: CC[C@H:1]1[C@@H](C=N)[C@H]1S.[CH2:2]=[NH:3]
bonds: broken C1-C2, N3-H4; formed C1-H4
barrier: 4.52 ± 0.03 eV